[1,5] hydrogen shift, calculated reaction energy and barrier (gas phase, electronic energies; closed-shell steps only)

(reaction energy, barrier; kcal/mol)
CC(=O)/C=C(\O)Cl → C/C(O)=C/C(=O)Cl: -7.8 ± 0.5, 0.8 ± 0.5
C=C/C(N)=C(\Cl)C=C → C=CC(=N)/C(Cl)=C\C: 1.8 ± 0.6, 35.6 ± 0.6
C=C(C)CC#CP(N)NC → C=C(C)C=C=[C-]P(N)[NH2+]C: 33.7 ± 0.7, 44.3 ± 0.7
C/C=C(\C#CO)COC → C=CC(=C=CO)COC: -5.3 ± 0.4, 45.3 ± 0.4
CC=C=C(C)/C=C/C → CC#C/C(C)=C\CC: -0.9 ± 0.3, 48.5 ± 0.3
C=CC#[N+]COC → CC=C=N/C=[O+]/C: 3.8 ± 0.5, 64.6 ± 0.5